Computed reactions, easiest found (gas phase, no zero-point energy; relative to separate molecules; products apart, ions in contact; closed-shell steps only; from a machine-learned potential)

NCC#C[SiH2]O
* C#CCN.O=[SiH2], ΔE = 55.3 ± 0.4 kcal/mol; activation energy 67.0 ± 0.4 kcal/mol
* NC/C=C1/O[SiH2]1, ΔE = 30.8 ± 0.4 kcal/mol; activation energy 72.7 ± 0.4 kcal/mol
* NCC1=C[SiH]1O, ΔE = 6.1 ± 0.4 kcal/mol; activation energy 82.3 ± 2.0 kcal/mol

CP/C=C(/C)O
* C/P=C/C(C)=O.[H][H], ΔE = 28.5 ± 0.4 kcal/mol; activation energy 52.2 ± 0.4 kcal/mol
* CPCC(C)=O, ΔE = -7.2 ± 0.4 kcal/mol; activation energy 52.5 ± 2.0 kcal/mol
* C.CC(=O)C=P, ΔE = 18.1 ± 0.4 kcal/mol; activation energy 53.6 ± 0.4 kcal/mol
* C#CC.CPO, ΔE = 29.8 ± 0.4 kcal/mol; activation energy 78.2 ± 0.4 kcal/mol
* C.CPC=C=O, ΔE = 15.1 ± 0.4 kcal/mol; activation energy 91.5 ± 0.4 kcal/mol

CC(=O)CF.CS[C@@H]1[C@H]2CN21
* C/[S+]=C/C1CN1.C=C([O-])CF, ΔE = 25.4 ± 0.8 kcal/mol; activation energy 37.3 ± 0.8 kcal/mol

CCCC(O)(C=O)N(C)N
* CCCC(=O)C=O.CNN, ΔE = 19.3 ± 0.7 kcal/mol; activation energy 45.8 ± 0.7 kcal/mol
* C=NN.CCC/C(O)=C/O, ΔE = 23.7 ± 0.7 kcal/mol; activation energy 50.0 ± 0.7 kcal/mol
* CCC/C(O)=N/C.NC=O, ΔE = -25.1 ± 0.7 kcal/mol; activation energy 54.1 ± 0.7 kcal/mol
* CCCC(O)([C-]=O)[NH+](C)N, ΔE = 53.7 ± 0.7 kcal/mol; activation energy 59.9 ± 0.7 kcal/mol
* CCC.CN(N)C(=O)C=O, ΔE = 5.9 ± 0.7 kcal/mol; activation energy 96.7 ± 0.7 kcal/mol

CSC1=CC1(C)Cl
* CS[C]/C=C(\C)Cl, ΔE = 11.0 ± 0.5 kcal/mol; activation energy 26.7 ± 0.5 kcal/mol

CC=C=C(CC)CNC
* C=C(C#CC)CC.CN, ΔE = 14.4 ± 0.6 kcal/mol; activation energy 57.5 ± 0.6 kcal/mol
* C=C.CCC#CCNC, ΔE = 27.5 ± 0.6 kcal/mol; activation energy 58.4 ± 0.7 kcal/mol
* CCC1=CC(C)CNC1, ΔE = -32.5 ± 0.6 kcal/mol; activation energy 104.0 ± 0.6 kcal/mol

CCCC(CC)(CC)CO
* C=O.CCCC(CC)CC, ΔE = 18.8 ± 0.4 kcal/mol; activation energy 93.8 ± 0.4 kcal/mol
* C/C=C(\CC)CO.CCC, ΔE = 18.9 ± 0.4 kcal/mol; activation energy 114.1 ± 0.4 kcal/mol

C=C/C=C\C=C\C(C)=O
* CC(=O)C1C=CC=CC1, ΔE = -12.8 ± 0.4 kcal/mol; activation energy 30.9 ± 0.4 kcal/mol
* C/C=C\C=C=CC(C)=O, ΔE = 13.4 ± 0.4 kcal/mol; activation energy 42.6 ± 0.4 kcal/mol
* C=C=C/C=C\CC(C)=O, ΔE = 18.0 ± 0.4 kcal/mol; activation energy 45.8 ± 0.4 kcal/mol

O=C1N=CCO[C@@H]2C[C@@H]12
* C=CN1C(=O)C1CC=O, ΔE = -3.4 ± 0.6 kcal/mol; activation energy 42.5 ± 0.7 kcal/mol
* C1CO[C@@H]2C[C@@]23OC3=N1, ΔE = 34.1 ± 0.6 kcal/mol; activation energy 69.5 ± 0.6 kcal/mol
* O=C(/N=C\CO)C1=CC1, ΔE = 13.2 ± 0.6 kcal/mol; activation energy 73.0 ± 0.6 kcal/mol
* OC1=NC=CO[C@@H]2C[C@@H]12, ΔE = -3.9 ± 0.6 kcal/mol; activation energy 78.8 ± 0.7 kcal/mol
* O=C/N=C\COC1=CC1, ΔE = 28.0 ± 0.6 kcal/mol; activation energy 85.5 ± 0.7 kcal/mol

CC#CC(CC)NC(=O)N=O
* CC#CC(=N)CC.O=C=NO, ΔE = 15.4 ± 2.1 kcal/mol; activation energy 42.0 ± 2.1 kcal/mol
* CC#CC(CC)/N=C(\[O-])[NH+]=O, ΔE = 30.9 ± 2.1 kcal/mol; activation energy 45.5 ± 2.1 kcal/mol
* CCC=C=C(C)OC(=N)N=O, ΔE = 22.0 ± 2.1 kcal/mol; activation energy 50.9 ± 2.1 kcal/mol
* CC#CC(CC)/N=C(/O)N=O, ΔE = 17.8 ± 2.1 kcal/mol; activation energy 54.9 ± 2.1 kcal/mol

O=C/C=N\CO.S=c1cc(Cl)[nH]o1
* O=C/C=[NH+]\CO.[S-]c1cc(Cl)no1, ΔE = -10.9 ± 0.9 kcal/mol; activation energy -3.2 ± 0.9 kcal/mol
* O=C[C@@H](/N=C\O)[C@@]1(S)C=C(Cl)NO1, ΔE = -19.3 ± 0.9 kcal/mol; activation energy 31.9 ± 0.9 kcal/mol
* O=C[C@@H]1SC2=C[C@](Cl)(NO2)N1CO, ΔE = 25.5 ± 0.9 kcal/mol; activation energy 33.4 ± 0.9 kcal/mol
* O=C/C=N\COC1(S)C=C(Cl)NO1, ΔE = 3.3 ± 0.9 kcal/mol; activation energy 34.7 ± 0.9 kcal/mol
* O/C=N\C=C\O.S=C1CC(Cl)=NO1, ΔE = -9.7 ± 0.9 kcal/mol; activation energy 38.5 ± 0.9 kcal/mol
* OC/N=C\COC1C(=S)ON=C1Cl, ΔE = -4.2 ± 0.9 kcal/mol; activation energy 46.3 ± 0.9 kcal/mol

CC/C(O)=N/N.NC(S)C=S
* CC[C@@](O)(N=N)SC[C@H](N)S, ΔE = -9.9 ± 0.8 kcal/mol; activation energy 26.7 ± 0.8 kcal/mol